Computed reactions, easiest found (electronic energies, gas phase; reactants and products apart; closed-shell steps only; machine-learned potential)

Reactions of CC(C)[SiH](Cl)CN

| product | reaction energy (kJ/mol) | barrier (kJ/mol) |
|---|---|---|
| CC(C)[Si-](Cl)C[NH3+] | 184 ± 2 | 236 ± 2 |
| CC(C)[Si](C)(N)Cl | -162 ± 2 | 306 ± 2 |
| CC(C)[Si]1(Cl)CN1.[H][H] | 142 ± 2 | 316 ± 2 |
| CCC.Cl[SiH]1CN1 | 129 ± 2 | 342 ± 2 |
| CC(C)(Cl)[SiH2]CN | 159 ± 2 | 342 ± 2 |
| CCC.N/C=[SiH]/Cl | 215 ± 2 | 390 ± 2 |

Reactions of C1=COCO1.NC1=C(O)C1Cl

| product | reaction energy (kJ/mol) | barrier (kJ/mol) |
|---|---|---|
| N[C@@]1([C@H]2COCO2)C(=O)[C@H]1Cl | -152 ± 3 | 98 ± 3 |
| N[C@@]1([C@H]2COCO2)C(=O)[C@@H]1Cl | -149 ± 4 | 106 ± 3 |

Reactions of C=CC(C)(C#N)N=C=S

| product | reaction energy (kJ/mol) | barrier (kJ/mol) |
|---|---|---|
| C/C(C#N)=C/CSC#N | -19 ± 3 | 98 ± 3 |
| C=CC(C)=C=NSC#N | 140 ± 3 | 156 ± 3 |
| C=CC(=C)C#N.N#CS | 84 ± 3 | 170 ± 3 |
| C=C=C(C)C#N.N#CS | 140 ± 3 | 225 ± 3 |
| C#C.C/C(C#N)=N\C=S | 229 ± 3 | 341 ± 3 |

Reactions of CC/C(NOC)=C(\O)CCP

| product | reaction energy (kJ/mol) | barrier (kJ/mol) |
|---|---|---|
| C=O.CCC(=N)C(O)CCP | -112 ± 3 | 102 ± 3 |
| CCC(=N)C(O)(CCP)OC | -188 ± 3 | 147 ± 9 |
| CCC(=N)/C(O)=C/CP.CO | -126 ± 3 | 159 ± 3 |

Reactions of CCC1(/C=C(/NC)NO)OS1

| product | reaction energy (kJ/mol) | barrier (kJ/mol) |
|---|---|---|
| CC/C(=C/C(NO)=[NH+]/C)O[S-] | 14 ± 3 | 37 ± 3 |
| CC/C(=C/C(=N/O)NC)SO | -109 ± 3 | 69 ± 3 |
| CCC1(C/C(=N/C)NO)OS1 | -8 ± 3 | 229 ± 3 |
| CC.CNC(/C=C1/OS1)=N\O | 100 ± 3 | 295 ± 3 |

Reactions of C=CCC[C@@H](C)[C@H](N)CN

| product | reaction energy (kJ/mol) | barrier (kJ/mol) |
|---|---|---|
| C=CCCC(C)/C=C/N.N | 41 ± 3 | 323 ± 3 |
| C=C.C=C[C@@H](C)[C@H](N)CN | 110 ± 3 | 347 ± 9 |
| C=CCCC(C)CN.C=N | 100 ± 3 | 443 ± 3 |

Reactions of CCO[C@@H](O)[C@@H](C)O

| product | reaction energy (kJ/mol) | barrier (kJ/mol) |
|---|---|---|
| CC(O)C=O.CCO | 70 ± 1 | 198 ± 1 |
| CCO/C=C(\C)O.O | 92 ± 1 | 306 ± 1 |
| C=CC(O)OCC.O | 82 ± 1 | 314 ± 1 |
| C/C=C(/O)OCC.O | 74 ± 1 | 353 ± 1 |

Reactions of C=C(NF)/C(C)=N/CN

| product | reaction energy (kJ/mol) | barrier (kJ/mol) |
|---|---|---|
| C=C([N-]F)/C(C)=[NH+]/CN | 92 ± 3 | 115 ± 3 |
| C/C(=N\CN)C(=N)CF | -216 ± 3 | 178 ± 3 |
| CC(=N/F)/C(C)=N/CN | -55 ± 3 | 235 ± 3 |
| C=C(NF)C(C)=N.C=N | 82 ± 3 | 244 ± 3 |